Calculated reaction path (electronic energies, gas phase; ±3 kJ/mol)

C=C=C(C)OCSC → CC#CC.CSC=O

Start (Å)
C -0.932 -0.636 1.764
C -0.879 -0.663 0.456
C -0.910 -0.690 -0.856
C -2.082 -1.153 -1.656
O 0.127 -0.310 -1.670
C 1.277 0.198 -1.038
S 1.053 1.901 -0.443
C 1.735 1.747 1.218
H -1.299 0.237 2.294
H -0.616 -1.482 2.362
H -2.891 -1.461 -0.999
H -1.794 -1.992 -2.289
H -2.429 -0.348 -2.301
H 1.567 -0.422 -0.187
H 2.049 0.177 -1.801
H 1.193 0.991 1.783
H 2.795 1.514 1.191
H 1.603 2.714 1.697

Saddle point (Å), 188 kJ/mol above the start
C -0.434 -0.846 1.451
C -1.387 -1.092 0.476
C -1.464 -0.921 -0.774
C -2.275 -1.045 -1.990
O 0.050 -0.306 -1.384
C 0.906 0.162 -0.539
S 0.855 1.931 -0.241
C 2.039 1.975 1.113
H -0.609 -0.011 2.126
H 0.049 -1.696 1.924
H -3.224 -1.515 -1.750
H -1.750 -1.649 -2.730
H -2.459 -0.063 -2.424
H 0.517 -0.337 0.675
H 1.911 -0.266 -0.572
H 1.663 1.428 1.976
H 2.997 1.560 0.802
H 2.181 3.017 1.385

Product (Å), -36 kJ/mol from the start
C 0.335 -1.202 2.118
C -0.512 -1.080 0.934
C -1.209 -0.986 -0.047
C -2.057 -0.882 -1.232
O 0.744 -0.041 -2.928
C 0.988 0.444 -1.856
S 0.513 2.080 -1.406
C 1.015 2.074 0.327
H 0.055 -0.472 2.876
H 0.245 -2.195 2.556
H -3.030 -1.333 -1.046
H -1.595 -1.386 -2.079
H -2.206 0.161 -1.506
H 1.382 -1.042 1.866
H 1.538 -0.085 -1.062
H 0.261 1.584 0.936
H 1.974 1.572 0.437
H 1.127 3.109 0.633

Bond lengths, start to saddle to product (Å; atoms in order): C3–O5 1.37, 1.74, 3.61; C6–H14 1.09, 1.37, 4.03; C1–H14 3.18, 1.33, 1.09


C#CCC(C)(C)CCN → C=C=C.CC(C)=CCN

Start (Å)
C -2.814 -0.736 -1.410
C -1.613 -0.634 -1.465
C -0.159 -0.501 -1.504
C 0.400 0.550 -0.523
C -0.082 1.935 -0.946
C 1.925 0.502 -0.611
C -0.074 0.294 0.911
C 0.289 -1.055 1.509
N -0.274 -1.149 2.856
H -3.870 -0.832 -1.376
H 0.288 -1.474 -1.298
H 0.146 -0.226 -2.517
H 0.316 2.697 -0.275
H 0.248 2.169 -1.959
H -1.170 1.993 -0.920
H 2.310 -0.491 -0.375
H 2.371 1.213 0.084
H 2.259 0.758 -1.618
H 0.331 1.075 1.558
H -1.163 0.399 0.937
H 1.373 -1.146 1.601
H -0.051 -1.860 0.850
H -0.014 -2.025 3.288
H -1.285 -1.145 2.803

Saddle point (Å), 254 kJ/mol above the start
C -2.302 -0.677 -0.540
C -1.595 -0.683 -1.602
C -0.327 -0.344 -1.997
C 0.503 0.627 -0.401
C 0.341 2.064 -0.853
C 1.902 0.076 -0.603
C -0.173 0.310 0.796
C 0.234 -0.853 1.658
N -0.763 -1.072 2.705
H -3.290 -0.969 -0.239
H 0.365 -1.165 -2.156
H -0.213 0.460 -2.715
H 0.868 2.736 -0.173
H 0.748 2.222 -1.852
H -0.711 2.349 -0.862
H 1.966 -0.987 -0.376
H 2.598 0.600 0.057
H 2.242 0.227 -1.628
H -0.656 1.123 1.329
H -1.528 -0.181 0.289
H 1.188 -0.640 2.151
H 0.397 -1.732 1.022
H -0.474 -1.827 3.311
H -1.638 -1.357 2.284

Product (Å), 84 kJ/mol from the start
C -2.571 -0.459 -0.753
C -1.684 -0.690 -1.684
C -0.802 -0.923 -2.621
C 0.887 0.986 0.241
C 0.481 2.299 -0.360
C 1.969 0.270 -0.512
C 0.298 0.537 1.356
C 0.538 -0.761 2.058
N -0.719 -1.517 2.110
H -3.587 -0.814 -0.859
H -0.189 -1.813 -2.600
H -0.665 -0.228 -3.438
H 1.339 2.969 -0.448
H 0.091 2.145 -1.369
H -0.284 2.793 0.234
H 2.149 -0.739 -0.152
H 2.905 0.826 -0.444
H 1.707 0.214 -1.571
H -0.476 1.150 1.805
H -2.305 0.087 0.141
H 0.837 -0.562 3.089
H 1.357 -1.312 1.590
H -0.589 -2.379 2.622
H -1.004 -1.768 1.171

Bond lengths, start to saddle to product (Å; atoms in order): C3–C4 1.54, 2.04, 3.83; C7–H20 1.09, 1.53, 2.91; C1–H20 3.09, 1.24, 1.08